Calculated reactions and barriers (gas phase, electronic energies; products apart; from a machine-learned potential)

NCC1N[N:2](C=[CH2:1])[N:3]1[NH:4]Br → NCC(N/[N:2]=C/[CH3:1])/[N:3]=[N:4]/Br (rearrangement): broken N2–N3, N4–H5; formed C1–H5; activation energy 18.1 ± 0.7 kcal/mol, reaction energy -43.1 ± 0.7 kcal/mol

C=C[N:1]1N[CH:2](CN)[N:3]1[NH:4][Br:5] → C=C[N-:1]/[NH+]=[CH:2]\CN.[BrH:5].[N:3]#[N:4] (fragmentation): broken N1–N3, C2–N3, N4–Br5, N4–H6; formed Br5–H6; activation energy 33.0 ± 0.7 kcal/mol, reaction energy -66.8 ± 0.7 kcal/mol

C/[CH:1]=C(/SCN)[O:2][NH:3][CH3:4] → C[CH2:1]C(SCN)=[O:2].[NH:3]=[CH2:4] (fragmentation): broken O2–N3, C4–H5; formed C1–H5; activation energy 21.9 ± 0.7 kcal/mol, reaction energy -41.1 ± 0.6 kcal/mol

CNO/C(=[CH:1]\C)[S:2][CH2:3][NH2:4] → CNOC([CH2:1]C)=[S:2].[CH2:3]=[NH:4] (fragmentation): broken S2–C3, N4–H5; formed C1–H5; activation energy 29.1 ± 0.6 kcal/mol, reaction energy 5.7 ± 0.6 kcal/mol

CSC[C@]1(C)[CH2:1][C@@H:2]1P[SH:3] → CSCC(C)([CH3:1])[CH:2]=[PH]=[S:3] (rearrangement): broken C1–C2, S3–H4; formed C1–H4; activation energy 47.8 ± 0.6 kcal/mol, reaction energy -1.0 ± 0.6 kcal/mol

C[C@@]1(C[S:1]C)C[C@@H:2]1[PH:3][SH:4] → CC1(C[S+:1](C)[PH:3][S-:4])C[CH2:2]1 (rearrangement): broken C2–P3, S4–H5; formed S1–P3, C2–H5; activation energy 57.1 ± 0.6 kcal/mol, reaction energy 5.6 ± 0.6 kcal/mol

CSC[C@]1(C)[CH2:1][C@@H:2]1[PH:3]S → CSCC(C)([CH3:1])/[CH:2]=[P:3]/S (rearrangement): broken C1–C2, P3–H4; formed C1–H4; activation energy 59.4 ± 2.1 kcal/mol, reaction energy -7.7 ± 0.6 kcal/mol

CS[CH2:1][C@@:2]1(C)[C@@H](PS)[CH2:3]1 → CS/[CH:1]=[C:2](\C)C(PS)[CH3:3] (rearrangement): broken C1–H4, C2–C3; formed C3–H4; activation energy 72.0 ± 2.1 kcal/mol, reaction energy -8.0 ± 0.6 kcal/mol